Isomers by computed energy, kcal/mol (electronic energies, gas phase; best shapes found; ±0.7 kcal/mol)

isomer,energy
CC#CC/C=C/NC(=S)Br,0
C/C=C1/[C@H]2CN=C(Br)S[C@@H]12,0
C[C@@H]1SC(Br)=N[C@H]2[C@@H]3C[C@@]132,5
C/C=C1\CC1/C=N/C(=S)Br,11

---

isomer,energy
CO[C@@]12[BH2-][C@]1(C#[O+])CNC2,0
C/[O+]=C1\[BH2-]OC#CCNC1,35
C=[O+][C@@]12[BH2-][C@]1(C=O)CNC2,39

---

isomer,energy
CC1(C)NCC=C(C#N)C1=O,0
C=C(C)C(=O)/C(C#N)=C\CN,18
CC(C)=NC/C=C(/C#N)C=O,19
C=NC(C)(C)C(=O)C(=C)C#N,22
CC1(C)N2CC=C(C#N)C21O,22
CC1(C)[NH+]=CCC(C#N)=C1[O-],25

---

isomer,energy
O=C([O-])CF,0
O=CC([O-])F,22
[O-]/C(O)=C\F,31

---

isomer,energy
C=C(/C=N\C)/C(=C\C)SN,0
C/C=C1/SNC1(C)/C=N\C,7
CC[C@@]12SN1[C@]2(C)/C=N\C,20

---

isomer,energy
CC1(C)C(O)=CCC1O,0
CC1(C)C(=O)CC1CO,10
CC(C)C(C=C=O)CO,14
CC(C)=C(O)/C=C\CO,19
CC1(C)C(O)=CC1CO,24